Loss of hydrogen chloride, calculated (gas phase, electronic energies; products apart; closed-shell steps only; machine-learned potential)

(barrier, reaction energy; kJ/mol)
C[C@@]1(Cl)C(=O)CC[Si@H]1Br → CC1=[Si](Br)CCC1=O.Cl: 292 ± 9, +124 ± 3
CC1(Cl)CCC=C1ON → CC1=C(ON)C=CC1.Cl: 153 ± 3, +77 ± 3
F[C@@H]1NC[C@H]1Cl → Cl.FC1C=CN1: 298 ± 2, +107 ± 2
COC(CN)C(C)(C)Cl → C=C(C)C(CN)OC.Cl: 219 ± 3, +88 ± 3
CCCC(N)(Cl)[SiH2]C(O)O → CC/C=C(\N)[SiH2]C(O)O.Cl: 120 ± 3, +82 ± 3
CC1(Cl)CCC=C1ON → C=C1CCC=C1ON.Cl: 163 ± 3, +76 ± 3